Calculated relative energies of isomers, kJ/mol (gas phase, no zero-point energy; best shapes found; machine-learned potential, ±2 kJ/mol)

CC/C(CO)=N\C < CC/C(=C\O)NC < CCC1(NC)CO1
0, 31, 64